Calculated reaction energies (gas phase, no zero-point energy; relative to separate molecules; products apart, ions in contact; closed-shell steps only)

From CNC(C)C(N)=S
1. CNC(C)C(=N)S; reaction energy 12.0 ± 0.5 kcal/mol  ([1,3] hydrogen shift)
2. C[C@@H]1N(C)[C@@]1(N)S; reaction energy 27.9 ± 0.5 kcal/mol
3. C/C=C(/N)S.C=N; reaction energy 34.7 ± 0.5 kcal/mol
4. C/[NH+]=C(/C)C(=N)[S-].[H][H]; reaction energy 43.9 ± 0.5 kcal/mol  (loss of hydrogen)
5. CN/C(C)=C(/N)S; reaction energy 15.4 ± 0.5 kcal/mol  ([1,3] hydrogen shift)
6. C=CC(N)=S.CN; reaction energy 21.6 ± 0.5 kcal/mol  (loss of methylamine)
7. CCNC.N=C=S; reaction energy 20.0 ± 0.5 kcal/mol


From O=[N+]([O-])C1C=CC=C1
1. O=[N+]([O-])C1=CC=CC1; reaction energy -5.0 ± 0.6 kcal/mol  ([1,5] hydrogen shift)
2. O=NOC1C=CC=C1; reaction energy 2.0 ± 0.6 kcal/mol  ([2,3] sigmatropic shift)
3. [O-][N+](O)=C1C=CC=C1; reaction energy 1.4 ± 0.6 kcal/mol  ([1,3] hydrogen shift)


From COC(=O)C1C=CC=C1
1. COC(=O)C1=CC=CC1; reaction energy -6.3 ± 0.4 kcal/mol  ([1,5] hydrogen shift)
2. O=C1OC[C@@H]2C=CC[C@H]12; reaction energy -17.5 ± 0.4 kcal/mol
3. CO[C@@]12O[C@H]3C=C[C@@H]1[C@H]32; reaction energy 59.9 ± 0.4 kcal/mol
4. O=C1OC[C@@H]2CC=C[C@H]12; reaction energy -16.6 ± 0.4 kcal/mol


From C/C=C(/ON)C(N)O
1. C/C=C(\C=O)ON.N; reaction energy 9.7 ± 0.6 kcal/mol  (loss of ammonia)


From CN(C)C.CS(=O)CC(=O)N=[N+]=[N-]
1. CS(=O)C/C([O-])=N\[N+](C)(C)C.N#N; reaction energy -23.4 ± 0.9 kcal/mol  (substitution at nitrogen)


From CN1CCC1=O.C[Si@@H]1O[C@@H]1F
1. CN1CCC(=O)[C@@H](F)O[Si@H]1C; reaction energy -62.0 ± 0.8 kcal/mol


From NCOC1=C=C=CC1
1. C=N.O=C1C=C=CC1; reaction energy -21.8 ± 0.6 kcal/mol
2. NCOC1=CCC#C1; reaction energy -9.5 ± 0.6 kcal/mol  ([1,5] hydrogen shift)


From CC(=O)SC#C[C@@]1(C)C[C@H]1C
1. C=C=O.C[C@@H]1C[C@]1(C)C=C=S; reaction energy 21.2 ± 0.8 kcal/mol  (loss of ketene)
2. C=C(C)C(C)C#CSC(C)=O; reaction energy -4.5 ± 0.8 kcal/mol
3. C=C(C#CSC(C)=O)C(C)C; reaction energy -7.4 ± 0.8 kcal/mol


From C=C(CCl)C(O)CCC
1. C/C(=C/O)CCl.C=CC; reaction energy 20.2 ± 0.6 kcal/mol  (loss of propene)
2. CCC[C@@H]1O[C@@]1(C)CCl; reaction energy 5.0 ± 0.6 kcal/mol
3. C=C(/C=C/CC)CCl.O; reaction energy 8.3 ± 0.6 kcal/mol  (loss of water)
4. CCC[C@@H]1O[C@]1(C)CCl; reaction energy 5.0 ± 0.6 kcal/mol
5. C=C(C=O)CCl.CCC; reaction energy 10.2 ± 0.6 kcal/mol


From CC(=O)N=[N+]=[N-].O=[N+]([O-])O
1. CC(=O)O[N+](=O)[O-].[N-]=[N+]=N; reaction energy 5.9 ± 0.7 kcal/mol
2. CC(=O)O.[N-]=[N+]=N[N+](=O)[O-]; reaction energy -9.0 ± 0.7 kcal/mol
3. CC1(N=[N+]=[N-])OON(O)O1; reaction energy 61.0 ± 0.8 kcal/mol  ([3+2] cycloaddition)
4. CC(=O)N=[N+]=NO.O=N[O-]; reaction energy 58.4 ± 2.1 kcal/mol  (substitution at oxygen)


From [N-]=[N+]=NC(=O)CC1CCC1
1. C1CC(Cc2nnno2)C1; reaction energy 12.5 ± 0.7 kcal/mol  (ring closure (ring of 5))
2. N#N.O=C=NCC1CCC1; reaction energy -52.3 ± 0.7 kcal/mol  (loss of nitrogen)
3. O=C=CC1CCC1.[N-]=[N+]=N; reaction energy 35.0 ± 0.7 kcal/mol
4. C=C.C=CCC(=O)N=[N+]=[N-]; reaction energy 23.7 ± 0.7 kcal/mol  (retro-[2+2] cycloaddition)


From BCC/C=N/C.OC#CCO
1. BCCC(NC)C(=C=O)CO; reaction energy -47.8 ± 0.8 kcal/mol  (addition)